Calculated relative energies of isomers, kcal/mol (gas phase, no zero-point energy; best shapes found; from a machine-learned potential, ±0.6 kcal/mol)

C=C(C)NC1(C)CC(Cl)=CS1 < C=C(C)/N=C(\C)CC(Cl)C=S ≈ C=C(CC(Cl)C=S)N=C(C)C < CC1=N[C@@](C)(C[C@H](Cl)C=S)C1
0, 12, 12, 15

CCCCC(=N)N < NC1(N)CCCC1 < CCCC=C(N)N < CCC/C=C(/[NH-])[NH3+]
0, 5, 9, 55

CCC1=NP(C)CCS1 < CC1=NP(C)CCSC1 < C[C@@H]1[C@@H]2SCCP(C)N12 < C=CC1N=[PH](C)CCS1
0, 5, 26, 30

CC1=C(N)C(C)(N)CC1 < CC(=N)C(N)C1(C)CC1 < C/C(N)=C(/N)C1(C)CC1 < CC(N)C(=N)C1(C)CC1 < C=C([NH3+])[C-](N)C1(C)CC1
0, 23, 24, 25, 82

CCCN/C(CO)=P\N ≈ CCCN/C(=C\O)PN < CCCN[C@@H]1[C@@H](O)P1N < CCC[NH2+]/C(=C\[O-])PN < CCCNC(CO)=[PH]=N < CCC[NH2+]/C(=C\O)[P-]N
0, 0, 7, 10, 27, 35

CC1OC(C)(C)N(C)CS1 < CC(=S)OC(C)(C)N(C)C < C=CSCN(C)C(C)(C)O
0, 10, 15